Lowest calculated barriers found (electronic energies, gas phase; reactants and products apart; ±2 kJ/mol)

From Cl.O=[N+]([O-])CN=C=S

| product | barrier (kJ/mol) | reaction energy (kJ/mol) | kind |
|---|---|---|---|
| Cl.[O-]N(O)/C=N\C#[S+] | 120 | 37 |  |
| O=[N+]([O-])C/N=C(/S)Cl | 127 | 3 | addition |

From CC(=O)OCN=C=S.c1ccncc1

| product | barrier (kJ/mol) | reaction energy (kJ/mol) | kind |
|---|---|---|---|
| CC(=O)OCN1C(=S)[C@H]2C=C[C@@H]1N=C2 | 172 | 21 | [4+2] cycloaddition |
| CC(=O)O/C=N\C(=S)C1C=CC=NC1 | 240 | 76 | addition |
| C=C(OCN=C=S)OC1C=CC=NC1 | 287 | 194 | addition |

From C[C@H](CN)[C@]1(N)CO1

| product | barrier (kJ/mol) | reaction energy (kJ/mol) | kind |
|---|---|---|---|
| CC(CN)C(=N)CO | 139 | -47 |  |
| C/C(CN)=C(/N)CO | 165 | -33 |  |
| COC(=N)C(C)CN | 268 | -58 |  |
| C[C@H](CN)[C@]1(N)[CH-][OH+]1 | 308 | 258 | [1,2] hydrogen shift |